Isomers, calculated energies in kcal/mol (electronic energies, gas phase; best shapes found; from a machine-learned potential, ±0.6 kcal/mol)

C=C1C=C(N)C(C)(Cl)C1  0.0
CC#CC(=N)C(C)(C)Cl  30.8
C=C=CC(=N)C(C)(C)Cl  32.7
C=C=C=C(N)C(C)(C)Cl  41.1
CC#C[C@@]1(N)C[C@@]1(C)Cl  47.2

CCCC#CC(=O)Cl  0.0
CC/C=C\C(Cl)=C=O  2.0
CCCC(Cl)=C=C=O  4.9
CCCC(=O)C#CCl  13.4
CCC=C=C=C(O)Cl  24.7

CC(=S)/N=C\N  0.0
CC1=NCNS1  7.5
C/C(S)=N/C=N  10.1
C=C1NCNS1  20.8
CC1=S=NCN1  39.8

CCC(=S)C(C)(N)C=C=N  0.0
C[C@@]1(N)C(=S)CC[C@H]1[C]N  7.5
CCC(=S)C(C)(N)C#CN  12.3
CCC(=S)C(C)([NH3+])C#C[NH-]  41.5

C=C=C(Cl)/C(Cl)=C/O  0.0
C=C(Cl)C(Cl)=C=CO  3.7
C#C/C(Cl)=C/C(O)Cl  4.2
C#C/C(Cl)=C(\Cl)CO  8.4
C=C=C(Cl)C1(Cl)CO1  19.7
C#C[C@@H](Cl)[C@]1(Cl)CO1  21.7
OCC1=C(Cl)C/1=C/Cl  28.6

C=C(N)OC1(C)CC=NC1  0.0
C=C(N)OC1=CCNCC1  6.0
C=NCCC(=C)OC(=C)N  20.5